Calculated reactions and barriers (gas phase, no zero-point energy; products apart; from a machine-learned potential, ±0.8 kcal/mol)

C[C@H:1]1PO[C@:2](C[SiH3])([Br:3])N=C1Cl>>C[C:1]1=C(Cl)N=[C:2](C[SiH3])OP1.[BrH:3]
broken C1–H4, C2–Br3; formed Br3–H4
ΔE 7.9 kcal/mol, activation energy 19.0 kcal/mol

C[C@H]1[PH:1]O[C@:2](C[SiH3])([Br:3])N=[C:4]1Cl>>C[C@H]1[P:1]2O[C:2](C[SiH3])=N[C@@:4]12Cl.[BrH:3]
broken P1–H5, C2–Br3; formed P1–C4, Br3–H5
ΔE 6.5 kcal/mol, activation energy 25.3 kcal/mol

C[C@H]1PO[C@@:1]([Br:2])([CH2:3][SiH3])N=C1Cl>>CC1PO/[C:1](=[CH:3]/[SiH3])N=C1Cl.[BrH:2]
broken C1–Br2, C3–H4; formed Br2–H4
ΔE 13.9 kcal/mol, activation energy 29.9 kcal/mol

C[C@@H:1]1C(Cl)=N[C@:4](Br)(C[SiH3])[O:3][PH:2]1>>C/[CH:1]=C(Cl)/N=[C:4](/Br)C[SiH3].[PH:2]=[O:3]
broken C1–P2, O3–C4
ΔE 39.9 kcal/mol, activation energy 40.8 kcal/mol

C[C@H:1]1P[O:2][C@@:3](Br)(C[SiH3])N=C1Cl>>C/[C:1](P[OH:2])=C(Cl)/N=[C:3](\Br)C[SiH3]
broken C1–H4, O2–C3; formed O2–H4
ΔE 7.6 kcal/mol, activation energy 67.0 kcal/mol